Computed reactions, easiest found (gas phase, electronic energies; reactants and products apart; from a machine-learned potential)

Reactions of C#[N+][O-].CN(C)C1=CC1
  CN(C)[C@]12C[C@H]1C=NO2   Ea = 22 ± 3 kJ/mol, reaction energy -296 ± 3 kJ/mol  ([3+2] cycloaddition)
  C[N+](C)(/C=N\[O-])C1=CC1   Ea = 79 ± 3 kJ/mol, reaction energy 58 ± 3 kJ/mol  (addition)
  C#N.C[N+](C)([O-])C1=CC1   Ea = 208 ± 3 kJ/mol, reaction energy 28 ± 3 kJ/mol  (substitution at oxygen)

---

Reactions of C#[N+][O-].C1=CC1
  C1=NO[C@H]2C[C@@H]12   Ea = 37 ± 2 kJ/mol, reaction energy -298 ± 2 kJ/mol  ([3+2] cycloaddition)

---

Reactions of C#[N+][O-].C1=C(c2ccco2)C1
  C1=NO[C@H]2C[C@@]12c1ccco1   Ea = 47 ± 3 kJ/mol, reaction energy -279 ± 3 kJ/mol  ([3+2] cycloaddition)
  C1=NO[C@H]2C=C(C3=CC3)O[C@@H]12   Ea = 68 ± 3 kJ/mol, reaction energy -120 ± 3 kJ/mol  ([3+2] cycloaddition)
  C#N.C=C(C=O)c1ccco1   Ea = 158 ± 3 kJ/mol, reaction energy -388 ± 3 kJ/mol

---

Reactions of C#[N+][O-].ClCC1=CC1
  ClC[C@]12C[C@H]1C=NO2   Ea = 33 ± 2 kJ/mol, reaction energy -300 ± 2 kJ/mol  ([3+2] cycloaddition)
  C=[N+]([O-])C1(CCl)C=C1   Ea = 169 ± 2 kJ/mol, reaction energy -93 ± 2 kJ/mol  (addition)

---

Reactions of C#[N+][O-].C1=C(Oc2ccccc2)C1
  C1=NO[C@]2(Oc3ccccc3)C[C@H]12   Ea = 33 ± 4 kJ/mol, reaction energy -315 ± 4 kJ/mol  ([3+2] cycloaddition)

---

Reactions of C#[N+][O-].ClC1=CC1
  Cl[C@]12C=NO[C@H]1C2   Ea = 45 ± 2 kJ/mol, reaction energy -292 ± 2 kJ/mol  ([3+2] cycloaddition)
  C=[N+]([O-])C1C=C1Cl   Ea = 169 ± 2 kJ/mol, reaction energy -94 ± 2 kJ/mol  (addition)
  C=[N+]([O-])C1(Cl)C=C1   Ea = 184 ± 2 kJ/mol, reaction energy -103 ± 2 kJ/mol  (addition)